Easiest calculated reactions found for COCc1ccco1, by partner (gas phase, no zero-point energy; relative to separate molecules; machine-learned potential, ±0.7 kcal/mol)

barrier and reaction energy in kcal/mol
methylborane → CB[C@H]1C=CO[C@@H]1COC   6   -16
hydrogen chloride → COCC1(Cl)C=CCO1   25   -1
hydrazoic acid → COC[C@]12NN=N[C@H]1C=CO2   27   -13
1-methoxybutadiene → COC[C@]12CC=C[C@@H](OC)[C@H]1C=CO2   27   -23
hydroxyborane → COC[C@H]1OC=C[C@@H]1BO   28   -14
furan → COC[C@]12OC=C[C@H]1[C@@H]1C=C[C@H]2O1   32   1
pyridine → COCC1=C[C@H]2[C@@H](O1)[C@H]1C=C[C@@H]2N=C1   37   9
phenol → COCC1=CC[C@H]([C@H]2C=CC=CC2=O)O1   41   9